Calculated start, saddle point and product (electronic energies, gas phase; machine-learned potential, ±0.7 kcal/mol)

C[C@@H](O)[C@@H]1N=CCC[C@H]1C → CC1C=NCCC1.CC=O (loss of acetaldehyde)

Start (Å)
C -2.24 -1.50 1.24
C -1.14 -1.38 0.21
O -1.65 -1.41 -1.11
C -0.30 -0.11 0.41
N -1.18 1.01 0.04
C -0.71 2.00 -0.59
C 0.71 2.23 -1.00
C 1.65 1.25 -0.32
C 1.04 -0.15 -0.32
C 2.01 -1.14 0.31
H -2.88 -0.62 1.21
H -1.83 -1.59 2.25
H -2.85 -2.38 1.03
H -0.48 -2.25 0.28
H -2.16 -0.60 -1.21
H -0.10 -0.00 1.49
H -1.43 2.77 -0.87
H 0.98 3.27 -0.78
H 0.77 2.13 -2.09
H 2.62 1.24 -0.82
H 1.82 1.56 0.71
H 0.84 -0.45 -1.36
H 2.21 -0.86 1.35
H 2.95 -1.15 -0.23
H 1.62 -2.16 0.31

Saddle point (Å), 51.3 kcal/mol above the start
C -2.57 -1.48 0.59
C -1.36 -1.26 -0.28
O -1.50 -0.63 -1.39
C -0.11 -0.10 0.81
N -0.89 0.97 0.70
C -0.82 1.62 -0.50
C 0.53 1.80 -1.21
C 1.64 1.17 -0.38
C 1.21 -0.23 0.06
C 2.25 -0.92 0.93
H -3.12 -0.56 0.70
H -2.30 -1.86 1.57
H -3.21 -2.22 0.10
H -0.59 -2.03 -0.25
H -1.37 0.62 -1.13
H -0.17 -0.61 1.77
H -1.50 2.47 -0.56
H 0.71 2.86 -1.35
H 0.50 1.34 -2.20
H 2.56 1.12 -0.95
H 1.82 1.77 0.51
H 1.05 -0.82 -0.85
H 2.44 -0.35 1.83
H 3.19 -1.04 0.39
H 1.91 -1.92 1.23

Product (Å), 12.7 kcal/mol from the start
C -3.45 -1.01 -0.52
C -2.18 -1.45 -1.17
O -1.70 -0.93 -2.15
C 0.35 -0.50 1.03
N -0.69 0.21 0.90
C -0.64 1.39 0.02
C 0.53 1.42 -0.94
C 1.81 1.10 -0.20
C 1.71 -0.30 0.40
C 2.80 -0.59 1.42
H -3.94 -0.24 -1.11
H -3.20 -0.62 0.47
H -4.11 -1.86 -0.38
H -1.67 -2.30 -0.69
H -1.59 1.41 -0.52
H 0.26 -1.37 1.68
H -0.63 2.26 0.67
H 0.58 2.40 -1.42
H 0.37 0.68 -1.73
H 2.69 1.16 -0.85
H 1.96 1.82 0.61
H 1.79 -1.03 -0.41
H 2.75 0.11 2.25
H 3.79 -0.48 0.96
H 2.72 -1.60 1.82

Changing bonds at start, saddle and product (Å; atoms numbered as listed): C2–C4 1.54, 2.02, 3.48; O3–H15 0.96, 1.29, 2.86; C6–H15 3.04, 1.31, 1.09


C/C(Cl)=C1/C[SiH2]1 → C=C1[SiH2]C1(C)Cl ([1,3] shift of a group)

Start (Å)
C -1.76 1.04 -0.76
C -0.86 -0.14 -0.72
Cl -1.38 -1.46 -1.74
C 0.24 -0.28 0.00
C 1.29 -1.34 0.22
Si 1.50 0.23 1.19
H -1.37 1.82 -0.11
H -1.83 1.43 -1.78
H -2.77 0.77 -0.45
H 0.95 -2.24 0.73
H 1.94 -1.55 -0.62
H 2.54 1.20 0.79
H 1.18 0.26 2.62

Saddle point (Å), 29.1 kcal/mol above the start
C -1.46 1.27 -0.50
C -0.63 0.03 -0.23
Cl -1.71 -1.43 -0.10
C 0.68 -0.10 -0.78
C 1.39 -1.28 -0.63
Si 0.84 0.02 1.04
H -0.81 2.14 -0.52
H -1.96 1.17 -1.46
H -2.22 1.40 0.27
H 0.92 -2.26 -0.58
H 2.47 -1.26 -0.76
H 1.57 1.13 1.68
H 0.60 -1.10 1.96

Product (Å), 7.8 kcal/mol from the start
C -1.32 0.98 -0.46
C -0.63 -0.13 0.28
Cl -1.71 -1.52 0.56
C 0.76 -0.51 -0.19
C 1.24 -1.12 -1.27
Si 0.77 0.18 1.49
H -0.65 1.83 -0.58
H -1.62 0.64 -1.46
H -2.21 1.31 0.08
H 0.58 -1.47 -2.05
H 2.30 -1.30 -1.39
H 1.20 1.57 1.73
H 0.96 -0.72 2.63

Changing bonds at start, saddle and product (Å; atoms numbered as listed): C5–Si6 1.86, 2.19, 3.09; C2–Si6 3.06, 1.95, 1.88


COCCC(=O)C(=O)CCCl → COC/C=C1/OC1(O)CCCl

Start (Å)
C -1.02 1.13 -1.59
C -1.32 0.52 -0.25
O -1.71 1.16 0.70
C -1.13 -0.99 -0.13
O -1.25 -1.68 -1.12
C -0.78 -1.53 1.23
C -1.22 2.62 -1.58
Cl -0.83 3.31 -3.18
C 0.74 -1.68 1.27
O 1.29 -0.43 0.91
C 2.70 -0.47 0.90
H 0.01 0.87 -1.86
H -1.65 0.64 -2.34
H -1.25 -2.50 1.36
H -1.11 -0.84 2.00
H -2.25 2.89 -1.35
H -0.57 3.10 -0.86
H 1.07 -1.97 2.28
H 1.06 -2.45 0.56
H 3.07 -1.21 0.18
H 3.05 0.51 0.61
H 3.09 -0.72 1.89

Saddle point (Å), 58.6 kcal/mol above the start
C -0.87 0.99 -1.61
C -1.05 0.21 -0.38
O -1.25 0.77 0.74
C -1.23 -1.29 -0.30
O -2.02 -1.72 -1.15
C -0.73 -1.78 0.92
C -1.14 2.47 -1.44
Cl -0.87 3.31 -2.99
C 0.71 -1.58 1.31
O 1.21 -0.38 0.75
C 2.60 -0.24 0.98
H 0.16 0.81 -1.93
H -1.51 0.53 -2.36
H -1.13 -2.75 1.21
H -1.26 -0.13 1.34
H -2.17 2.66 -1.16
H -0.48 2.92 -0.71
H 0.84 -1.56 2.39
H 1.32 -2.42 0.92
H 3.16 -1.05 0.51
H 2.91 0.71 0.55
H 2.82 -0.23 2.05

Product (Å), 35.3 kcal/mol from the start
C -0.76 1.15 -1.45
C -1.15 0.61 -0.11
O -1.17 1.59 0.85
C -1.12 -0.77 0.23
O -2.35 -0.30 -0.13
C -0.56 -1.89 0.66
C -1.70 2.26 -1.87
Cl -1.23 2.89 -3.47
C 0.89 -1.96 1.00
O 1.47 -0.69 0.87
C 2.85 -0.71 1.17
H 0.26 1.52 -1.39
H -0.78 0.34 -2.17
H -1.16 -2.78 0.78
H -1.17 1.17 1.71
H -2.72 1.90 -1.96
H -1.67 3.09 -1.18
H 1.02 -2.33 2.02
H 1.40 -2.67 0.33
H 3.39 -1.39 0.51
H 3.23 0.30 1.05
H 3.01 -1.03 2.21

Changing bonds at start, saddle and product (Å; atoms numbered as listed): C6–H15 1.09, 1.79, 3.29; C2–O5 2.37, 2.30, 1.50; O3–H15 2.46, 1.08, 0.96